Computed reactions, easiest found (gas phase, electronic energies; products apart; from a machine-learned potential, ±2 kJ/mol)

reaction, reaction energy, barrier (kJ/mol)
C=CCN(CC)CCl>>C=CC.CC/N=C/Cl  64  217
C=CCN(CC)CCl>>C/C=N/CCl.C=CC  66  253
C=CCN(CC)CCl>>C[C@@H]1CN(CCl)[C@H]1C  -16  417
C=CCN(CC)CCl>>CCN1CCCC1Cl  -89  435
C=CCN(CC)CCl>>ClCN1CCCCC1  -71  446
C=CCN(CC)CCl>>CC1CCCN1CCl  -85  449
C=NC(O)(S)CSCC>>C=[NH+]C(O)([S-])CSCC  57  144
C=NC(O)(S)CSCC>>C=NC(=S)CSCC.O  44  164
C=NC(O)(S)CSCC>>C=N.CCSCC(=O)S  25  169
C=NC(O)(S)CSCC>>C=NC(=O)CSCC.S  19  169